Calculated reactions, lowest barriers found (electronic energies, gas phase; products apart; closed-shell steps only; ±0.6 kcal/mol)

Start: O=C1O[C@@H](CS)C[C@H]1O

| product | barrier (kcal/mol) | reaction energy (kcal/mol) |
|---|---|---|
| O=C1SC[C@H](O)C[C@H]1O | 48.4 | 4.4 |
| O[C@]12O[C@@H](CS)C[C@H]1O2 | 52.9 | 31.3 |
| O=C(O)C(O)C/C=C\S | 66.2 | 8.6 |
| O.O=C1C=CC(CS)O1 | 72.0 | 9.8 |
| O=CC(O)CC(=O)CS | 83.1 | 17.3 |
| OC1=C(O)OC(CS)C1 | 87.8 | 27.3 |
| CC(CS)OC(=O)C=O | 97.5 | 12.4 |


Start: CC[C@@]1([SiH3])C[C@@H](S)[C@H]1C

| product | barrier (kcal/mol) | reaction energy (kcal/mol) |
|---|---|---|
| CC[C@](C)([SiH3])[C@H](C)C=S | 68.1 | -0.5 |
| CCC([SiH3])(CC)CC=S | 68.4 | -0.2 |


Start: F[C@@]1(Cl)O[C@H]2NN21

| product | barrier (kcal/mol) | reaction energy (kcal/mol) |
|---|---|---|
| O=CN/N=C(\F)Cl | 32.4 | -40.1 |
| C1=NN1.O=C(F)Cl | 38.8 | 6.4 |